Loss of propene, calculated (electronic energies, gas phase; products apart; closed-shell steps only; from a machine-learned potential)

(reaction energy, barrier; kJ/mol)
CCCN=C=N | C=CC.N#CN | 61 ± 2 | 211 ± 2
C=CCC(C)(O)BCN | C=CC.CC(=O)BCN | 66 ± 3 | 380 ± 3
CCCC(C)(CC)N=S | C=CC.CC/C(C)=N/S | 14 ± 9 | 157 ± 9
CC(C)CN=C=N | C=CC.C=NC=N | 141 ± 2 | 278 ± 2
CC(=C=NC#N)C(C)C | C=CC.CC#CNC#N | 161 ± 3 | 259 ± 3
CCCO/N=C(/F)S | C=CC.O=NC(F)S | 151 ± 2 | 267 ± 2
CCCN=C=N | C=CC.N=C=N | 75 ± 2 | 318 ± 2
CCCO/C=C(\O)OC | C=CC.COC(=O)CO | -53 ± 2 | 183 ± 2
C=CCOC(F)CC | C=CC.CCC(=O)F | -33 ± 2 | 186 ± 2
CCCO/C=C(\O)OC | C=CC.COC(O)C=O | 28 ± 2 | 200 ± 2